Easiest reactions found, calculated (electronic energies, gas phase; relative to separate molecules)

{
 "reactant": "C=CC(=C)CF.CP(F)CSN",
 "reactions_kcal_mol": [
  {
   "product": "C=C(CF)C(C)[S+](N)[CH-]P(C)F",
   "barrier": 37.6,
   "reaction_energy": 9.2,
   "error": 0.8,
   "type": "addition"
  },
  {
   "product": "C=CC(CF)CNSCP(C)F",
   "barrier": 54.3,
   "reaction_energy": -13.4,
   "error": 0.8,
   "type": "addition"
  },
  {
   "product": "C=CC(C)(CF)CP(F)CSN",
   "barrier": 58.2,
   "reaction_energy": -17.6,
   "error": 2.2,
   "type": "addition"
  },
  {
   "product": "C/C=C(\\CF)CNSCP(C)F",
   "barrier": 67.9,
   "reaction_energy": -15.8,
   "error": 0.8,
   "type": "addition"
  }
 ]
}